Calculated reactions, lowest barriers found (gas phase, no zero-point energy; reactants and products apart)

**C[C@@]12CN1[C@@H]2C=O**

| product | barrier (kJ/mol) | reaction energy (kJ/mol) | kind |
|---|---|---|---|
| C=N/C(C)=C/C=O | 148 ± 9 | -112 ± 2 |  |
| C=C(C)/N=C\C=O | 165 ± 2 | -94 ± 2 |  |
| C[C@]12CN1[C@H]1O[C@H]12 | 289 ± 2 | 120 ± 2 |  |
| C=C1CNC1C=O | 296 ± 2 | -47 ± 2 |  |
| CC1(CC=O)C=N1 | 310 ± 9 | -25 ± 2 |  |

---

**C[C@@]12NC[SiH2]S[C@]1(Br)[C@H]2S**

| product | barrier (kJ/mol) | reaction energy (kJ/mol) | kind |
|---|---|---|---|
| Br.CC1=C(C=S)S[SiH2]CN1 | 104 ± 3 | -30 ± 3 | loss of hydrogen bromide |
| C[C@H]1NC[SiH2]S[C@]1(Br)C=S | 240 ± 3 | -33 ± 3 |  |
| C[C@@]1(C=S)NC[SiH2]S[C@H]1Br | 242 ± 3 | -34 ± 3 |  |
| C=C1[C@H](S)[C@@]1(Br)S[SiH2]CN | 309 ± 3 | 110 ± 3 |  |

---

**N/N=C/C1=CO1.O=C=C1CPN1**

| product | barrier (kJ/mol) | reaction energy (kJ/mol) | kind |
|---|---|---|---|
| N/N=C/C(=O)[C@@H]1C(=O)[C@]12CPN2 | -25 ± 4 | -374 ± 4 |  |

---

**NCONC(=O)/C(=N\N)SCl**

| product | barrier (kJ/mol) | reaction energy (kJ/mol) | kind |
|---|---|---|---|
| NCO/C(N[O-])=C(\N=[NH2+])SCl | 160 ± 3 | 89 ± 3 | [1,4] shift of a group |
| N=NC(SCl)C(=O)NOCN | 300 ± 3 | 67 ± 3 |  |